Easiest reactions found, calculated (gas phase, electronic energies; machine-learned potential)

Start: COC1=C(Cl)SCCC1=O

| product | barrier (kcal/mol) | reaction energy (kcal/mol) | kind |
|---|---|---|---|
| COC1C(=O)C[CH-][S+]=C1Cl | 54.4 ± 0.7 | 40.5 ± 0.7 | hydrogen shift |
| COC1=C(Cl)SCC=C1O | 65.6 ± 0.7 | 10.2 ± 0.7 | [1,3] hydrogen shift |
| C=CC(=O)C(OC)C(=S)Cl | 85.0 ± 0.7 | 21.0 ± 0.7 |  |
| ClC1SCCC2=C1OCO2 | 85.5 ± 2.1 | 0.4 ± 0.7 |  |
| COC1C([O-])=CC[S+]=C1Cl | 85.8 ± 0.7 | 53.6 ± 2.1 | hydrogen shift |